Isomers by computed energy, kJ/mol (gas phase, electronic energies; best shapes found)

CC(F)(CC#N)N=C=O < CC(F)(C=C=N)N=C=O < C[C@@]1(F)[C@@H](C#N)N1C=O < C#CNC(=O)/N=C(\C)F < C/C(F)=C\C(=N)OC#N
0, 111 ± 3, 144 ± 3, 164 ± 3, 169 ± 3

CC1/C(=N\S)OP1O < CCC(N=S)OP=O ≈ C=CP(O)O/C=N/S < C[C@@H]1[C@H](N=S)OP1O < C[C@@H](P=O)[C@@H](O)N=S
0, 41 ± 9, 41 ± 9, 101 ± 9, 165 ± 9

O=C1C=CC=CC1N1CCN=N1 < c1ccc(ON2CCN=N2)cc1 < C/C=N\N=N\Oc1ccccc1
0, 71 ± 4, 80 ± 4

C[SiH2]O[C@]1(OC=O)C=C[C@H]1O < O[C@@H]1C=C[C@]12OCO[SiH2]CO2 < O=CO/C(=C\C=C\O)OC[SiH3] ≈ C=CC(C=O)(OC=O)OC[SiH3] < O=CO[C@@H]1C=C(OC[SiH3])[C@@H]1O < O=CO[C@@]1(OC[SiH3])C=C[C@H]1O
0, 87 ± 3, 163 ± 3, 163 ± 3, 188 ± 3, 198 ± 3

C/C=N/C[C@@H]1C[C@@H](C)S1 ≈ C/C=N/C[C@@H]1C[C@H](C)S1 < C=CCC(S)C/N=C/C
0, 0, 23 ± 3

C=CBC(=C)N1C2N=S21 < C=CBC(=C)/N=C/N=S < C=CB1CC1N1C2N=S21
0, 44 ± 9, 75 ± 3

O=COCP(O)O < OC1OCP(O)O1 < O=C(O)OCPO < O=C(O)OPCO < OC1(O)OCPO1
0, 21 ± 2, 45 ± 2, 70 ± 2, 103 ± 2

[BH2-]=C1C=[S+]C(F)(F)S1 < FC(F)(S)/[S+]=C1[BH-]=C/1 < FC1(F)S[C@H]2B[C@H]2S1
0, 88 ± 2, 190 ± 2

C[C@@H](P)[C@@H]1CNSC1 < C[C@@H]1P[C@@]1(C)CNS < C=C(CNS)C(C)P
0, 45 ± 2, 72 ± 2

C=Nc1c[nH]cc1O ≈ C=NC1=CNCC1=O < C/N=C1/C=NCC1=O < C=NC1=C(O)CN=C1 < C=NC1C=[NH+]C=C1[O-] < C=N/C(C=N)=C1/CO1
0, 0, 23 ± 2, 30 ± 2, 127 ± 2, 209 ± 2